Loss of water, calculated (gas phase, electronic energies; products apart; closed-shell steps only; from a machine-learned potential, ±0.6 kcal/mol)

(reaction energy; kcal/mol)
- CC/C(OC)=C(/F)NO → C/C=C(\OC)C(=N)F.O: -36
- CC(O)(O)C1=CN=CCN1 → CC(=O)C1=CN=CCN1.O: +4
- CSC(O)(O)C(N)F → CSC(=O)C(N)F.O: +2
- CC(C)(C)C(C)(O)CO → C=C(CO)C(C)(C)C.O: +16
- OCCC1=COCO1 → C=CC1=COCO1.O: +10
- C[C@@](O)(CN)[C@H](O)F → C=C(CN)C(O)F.O: +17
- N#CN/C=C(\N)CO → C=C(N)/C=N/C#N.O: +4
- C/C=C(\C)[C@@](C)(F)[C@H](C)O → C=CC(C)(F)/C(C)=C/C.O: +17
- CC[C@@H](O)[C@H](O)C(=S)NC → CC/C(O)=C\C(=S)NC.O: +15
- CC/C(Br)=C(/O)C(C)O → CCC(Br)=C=C(C)O.O: +27